CC(=O)NCC=C=O with 6 partners: lowest calculated barriers found (electronic energies, gas phase; relative to separate molecules; from a machine-learned potential, ±0.03 eV)

| partner | products | barrier (eV) | reaction energy (eV) |
|---|---|---|---|
| formic acid | CC(=O)NCCC(=O)OC=O | 0.56 | -1.21 |
| formonitrile oxide | CC(=O)NC/C=C1\OC=NO1 | 0.84 | -1.62 |
| cyclopentadiene | CC(=O)NC[C@H]1C(=O)[C@H]2C=C[C@@H]1C2 | 1.17 | -1.53 |
| methanethiol | CSC(=O)CCNC(C)=O | 1.51 | -1.67 |
| water | CC(=O)NCC=C(O)O | 1.51 | -0.56 |
| hydrazine | CC(O)(NN)NCC=C=O | 1.69 | 0.09 |